Calculated reactions, lowest barriers found (gas phase, no zero-point energy; reactants and products apart)

Start: C#[N+][O-].CCc1ccccc1
1. CCC1=CC=C[C@H]2C=NO[C@@H]12; reaction energy -12.5 ± 0.8 kcal/mol; activation energy 20.8 ± 0.8 kcal/mol  (cycloaddition)
2. CCC1=C[C@H]2ON=C[C@H]2C=C1; reaction energy -11.6 ± 0.8 kcal/mol; activation energy 21.5 ± 0.8 kcal/mol  ([3+2] cycloaddition)
3. CCC1=C[C@H]2C=NO[C@H]2C=C1; reaction energy -11.5 ± 0.8 kcal/mol; activation energy 21.7 ± 0.8 kcal/mol  (cycloaddition)
4. CC[C@@H]1C=C[C@@H](C#[N+][O-])C=C1; reaction energy +11.1 ± 0.8 kcal/mol; activation energy 48.4 ± 0.9 kcal/mol  (addition)

Start: C#[N+][O-].COC(=O)c1ccccc1
1. COC([O-])=C1C=CC(C=[N+]=O)C=C1; reaction energy +22.0 ± 2.2 kcal/mol; activation energy 23.5 ± 0.9 kcal/mol  (addition)
2. CO/C=N\OC(=O)c1ccccc1; reaction energy -20.1 ± 0.9 kcal/mol; activation energy 40.5 ± 0.9 kcal/mol
3. COC(=O)[C@@]12C=C[C@@H](C=C1)C=[N+]2[O-]; reaction energy +16.3 ± 0.9 kcal/mol; activation energy 40.6 ± 2.2 kcal/mol  ([4+2] cycloaddition)
4. COC1=C2C=CC=CC2[N+]([O-])=CO1; reaction energy +28.1 ± 0.9 kcal/mol; activation energy 55.0 ± 1.0 kcal/mol  ([4+2] cycloaddition)

Start: C#[N+][O-].CC(C)(C)c1ccccc1
1. CC(C)(C)C1=CC=C[C@H]2C=NO[C@@H]12; reaction energy -12.6 ± 0.9 kcal/mol; activation energy 20.1 ± 0.9 kcal/mol  ([3+2] cycloaddition)
2. CC(C)(C)C1=C[C@H]2ON=C[C@H]2C=C1; reaction energy -12.1 ± 1.0 kcal/mol; activation energy 21.5 ± 1.0 kcal/mol  ([3+2] cycloaddition)

Start: C#[N+][O-].COc1ccc(-c2ccccc2)cc1
1. COC1=CC=C(c2ccccc2)[C@H]2ON=C[C@@H]12; reaction energy -16.5 ± 1.2 kcal/mol; activation energy 18.7 ± 1.2 kcal/mol  ([3+2] cycloaddition)

Start: C#[N+][O-].c1ccccc1
1. C1=C[C@H]2C=NO[C@H]2C=C1; reaction energy -10.5 ± 0.7 kcal/mol; activation energy 22.0 ± 0.7 kcal/mol  ([3+2] cycloaddition)
2. [O-][N+]#CC1C=CCC=C1; reaction energy +9.8 ± 0.7 kcal/mol; activation energy 48.2 ± 0.7 kcal/mol  (addition)
3. O/N=C\C1C=C=CC=C1; reaction energy +44.1 ± 0.7 kcal/mol; activation energy 88.3 ± 0.7 kcal/mol  (addition)

Start: C#[N+][O-].NC(=O)c1ccccc1
1. N=C(O/C=N\O)c1ccccc1; reaction energy -12.9 ± 0.8 kcal/mol; activation energy 11.8 ± 0.8 kcal/mol  (addition)
2. N/C=N\OC(=O)c1ccccc1; reaction energy -31.9 ± 0.8 kcal/mol; activation energy 29.4 ± 0.8 kcal/mol
3. C#N.NC1(c2ccccc2)OO1; reaction energy +28.5 ± 0.8 kcal/mol; activation energy 67.4 ± 0.9 kcal/mol